Lowest calculated barriers found (gas phase, electronic energies; reactants and products apart; ±3 kJ/mol)

From C/C(F)=C1/NO1.N=C(O)P
- C/C(F)=C(\[O-])N/[NH+]=C(/O)P: ΔE = -56 kJ/mol, Ea = 33 kJ/mol
- CC1(F)NC(O)(P)[NH+]2O[C-]21: ΔE = +38 kJ/mol, Ea = 141 kJ/mol
- C[C@@H](F)[C@@]1(NC(=O)P)NO1: ΔE = -214 kJ/mol, Ea = 162 kJ/mol

* * *

From C=C1CC(N)=N1
- C=C=NC(=C)N: ΔE = +41 kJ/mol, Ea = 167 kJ/mol
- C=C1CC(=N)N1: ΔE = -8 kJ/mol, Ea = 248 kJ/mol
- CC1=NC(=N)C1: ΔE = -6 kJ/mol, Ea = 363 kJ/mol
- C=C(C)N=C=N: ΔE = -29 kJ/mol, Ea = 370 kJ/mol
- C#CCC(=N)N: ΔE = +24 kJ/mol, Ea = 413 kJ/mol

* * *

From CCCC(N)(S)C(=N)Cl
- CCCC([NH3+])([S-])C(=N)Cl: ΔE = +67 kJ/mol, Ea = 111 kJ/mol
- CCCC(=N)C(=N)Cl.S: ΔE = +59 kJ/mol, Ea = 195 kJ/mol
- CC/C=C(/N)C(=N)Cl.S: ΔE = +77 kJ/mol, Ea = 208 kJ/mol
- CCC[C@@]1(N)S[C@@]1(N)Cl: ΔE = +3 kJ/mol, Ea = 238 kJ/mol
- CCCC(N)=S.N=CCl: ΔE = +29 kJ/mol, Ea = 284 kJ/mol
- CCCC(N)(S)/C=N\Cl: ΔE = +130 kJ/mol, Ea = 397 kJ/mol